Computed activation energies (electronic energies, gas phase; closed-shell steps only; ±3 kJ/mol)

Start: C[C@H](C[SiH3])[C@]1(CO)C[BH2-][NH2+]C1

| product | barrier (kJ/mol) |
|---|---|
| C[C@H](C[SiH3])[C@]1(C)CBNC1.O | 340 |
| C=C(C)C1(CO)C[BH2-][NH2+]C1.[SiH4] | 371 |
| C/C=C/[SiH3].OCC1C[BH2-][NH2+]C1 | 432 |
| C=CC1(CO)C[BH2-][NH2+]C1.C[SiH3] | 460 |
| C[BH2-][NH2+]/C=C(\CO)C(C)C[SiH3] | 502 |